Easiest computed reactions found for COC(=O)/C=C\O, by partner (electronic energies, gas phase; relative to separate molecules; ±0.02 eV)

- phosphaethene → COC(=O)C(C=O)PC (barrier 0.86 eV, reaction energy -1.15 eV)
- 1,3-butadiene → COC(=O)[C@H]1CC=CC[C@H]1O (barrier 1.12 eV, reaction energy -1.44 eV)
- hydrogen fluoride → CO/C(O)=C/C(O)F (barrier 1.48 eV, reaction energy 0.71 eV)
- formic acid → COC(=O)CC(O)OC=O (barrier 1.61 eV, reaction energy -0.43 eV)
- hydrogen sulfide → COC(O)(S)/C=C\O (barrier 2.07 eV, reaction energy 0.73 eV)
- phosphine → COC(=O)CC(O)P (barrier 2.14 eV, reaction energy -0.50 eV)